Computed reactions and barriers (electronic energies, gas phase; products apart, ions in contact; closed-shell steps only; ±0.5 kcal/mol)

reactant: C[C@@H]1CO[CH2:1][C@@H:2]1[Cl:3]
product: CC1CO[CH:1]=[CH:2]1.[ClH:3]
bonds: broken C1–H4, C2–Cl3; formed Cl3–H4
barrier: 56.5 kcal/mol
reaction energy: 15.0 kcal/mol

reactant: C[C@@H]1CO[CH2:1][C@@H:2]1[Cl:3]
product: C[C@@H]1CO[C@H:1]([Cl:3])[CH2:2]1
bonds: broken C1–H4, C2–Cl3; formed C1–Cl3, C2–H4
barrier: 62.2 kcal/mol
reaction energy: -5.0 kcal/mol

reactant: C[C@@H:1]1C[O:2]C[C@@H:3]1[Cl:4]
product: C[C:1]1=[CH:3]C[OH+:2]C1.[Cl-:4]
bonds: broken C1–H5, C3–Cl4; formed O2–H5
barrier: 79.5 kcal/mol
reaction energy: 55.2 kcal/mol

reactant: C[C@@H]1C[O:1][CH2:2][C@@H:3]1Cl
product: CC(C[OH:1])[C:3](Cl)=[CH2:2]
bonds: broken O1–C2, C3–H4; formed O1–H4
barrier: 88.2 kcal/mol
reaction energy: 6.7 kcal/mol